Calculated reactions, lowest barriers found (gas phase, electronic energies; reactants and products apart; closed-shell steps only)

CC[Si](O)(O)C(C)C

| product | barrier (kJ/mol) | reaction energy (kJ/mol) |
|---|---|---|
| CC[Si]([O-])([OH2+])C(C)C | 221 ± 2 | 212 ± 2 |
| CCC.CC[Si](=O)O | 260 ± 2 | 151 ± 2 |
| CC.CC(C)[Si](=O)O | 261 ± 2 | 154 ± 2 |
| C=C.CC(C)[SiH](O)O | 364 ± 2 | 146 ± 2 |
| CC.CC1C[Si]1(O)O | 400 ± 2 | 193 ± 2 |
| CC.CC(C)=[Si](O)O | 407 ± 2 | 250 ± 2 |
| CCC.O[Si]1(O)CC1 | 409 ± 2 | 193 ± 2 |

* * *

C[C@H](O)[C@]1(C)CNN=CN1

| product | barrier (kJ/mol) | reaction energy (kJ/mol) |
|---|---|---|
| C=C(C)C(C)O.N=CN=N | 286 ± 3 | 190 ± 3 |
| C[C@H](O)[C@](C)(C=N)NC=N | 292 ± 9 | -42 ± 3 |
| C.CC1(C=O)CNN=CN1 | 384 ± 3 | 57 ± 3 |
| C.CC(O)C1=NC=NNC1 | 433 ± 3 | 74 ± 3 |

* * *

C=NCC(=C=C=NO)C(C)=O

| product | barrier (kJ/mol) | reaction energy (kJ/mol) |
|---|---|---|
| C#N.C=C(C=C=NO)C(C)=O | 181 ± 3 | -31 ± 3 |
| C=NC/C(C=C=[N+]=O)=C(\C)[O-] | 237 ± 3 | -81 ± 3 |

* * *

C/C=C/C1=CN1.CSOC=C=O

| product | barrier (kJ/mol) | reaction energy (kJ/mol) |
|---|---|---|
| C/C=C/C1(/C([O-])=C\OSC)C=[NH+]1 | 51 ± 4 | -46 ± 9 |
| CSO[C@H]1C(=O)[C@@H](C)C=C2N[C@H]21 | 88 ± 9 | -282 ± 4 |
| C/C=C/[C@]1([C@@H](C=O)OSC)C=N1 | 104 ± 4 | -252 ± 4 |

* * *

BCC1NC1=C.CSC(F)NS

| product | barrier (kJ/mol) | reaction energy (kJ/mol) |
|---|---|---|
| C=C1NC1C[BH2-][SH+]C.F/C=N/S | 226 ± 4 | -7 ± 4 |

* * *

C[C@H]1CS[Si@@](C)(C=O)C(=O)C1

| product | barrier (kJ/mol) | reaction energy (kJ/mol) |
|---|---|---|
| C[C@@H]1C=C2O[C@H](O)[Si@]2(C)SC1 | 224 ± 3 | 97 ± 3 |
| C[C@@H]1C=C(O)[Si@](C)(C=O)SC1 | 279 ± 3 | 17 ± 3 |
| C=C(C)CC(=O)[Si](C)(S)C=O | 290 ± 3 | 59 ± 3 |
| C=[Si](C=O)C(=O)CC(C)CS | 340 ± 3 | 258 ± 3 |

* * *

CCCC(S)(CO)CC(C)=O

| product | barrier (kJ/mol) | reaction energy (kJ/mol) |
|---|---|---|
| CCC[C@]1(S)CO[C@](C)(O)C1 | 173 ± 3 | -19 ± 3 |
| C=C(C)O.CCCC(=S)CO | 183 ± 3 | 117 ± 3 |
| CCC[C@]1(CO)C[C@@](C)(O)S1 | 183 ± 3 | 18 ± 3 |
| CC/C=C(\CO)CC(C)=O.S | 261 ± 3 | 90 ± 3 |
| CC(=O)CC(=S)CO.CCC | 303 ± 3 | 77 ± 3 |
| CC(C)=O.CCCC(=S)CO | 315 ± 3 | 71 ± 3 |
| CCCC(=S)CC(C)=O.CO | 321 ± 3 | 97 ± 3 |

* * *

C/C(C1=CCC1)=C(/O)Cl

| product | barrier (kJ/mol) | reaction energy (kJ/mol) |
|---|---|---|
| CC(C(=O)Cl)=C1CCC1 | 89 ± 3 | -81 ± 3 |
| CCC=C=C(C)C(=O)Cl | 221 ± 3 | -53 ± 3 |
| C/C(=C1\C=CC1)C(O)Cl | 367 ± 3 | 11 ± 3 |